Computed reactions, easiest found (gas phase, no zero-point energy; products apart; closed-shell steps only; machine-learned potential, ±2 kJ/mol)

# C=CC(=C)ONCC
  C=CC(C)=O.CC=N   barrier 125 kJ/mol; ΔE = -137 kJ/mol
  C=CC(=C)OCNC   barrier 332 kJ/mol; ΔE = -106 kJ/mol
# BC[C@H](CO)[C@H](C)N
  BCC(=C)C(C)N.O   barrier 305 kJ/mol; ΔE = 31 kJ/mol  (loss of water)
  B/C=C/CO.CCN   barrier 350 kJ/mol; ΔE = 83 kJ/mol
  BCCC(C)N.C=O   barrier 383 kJ/mol; ΔE = 80 kJ/mol  (loss of formaldehyde)